Isomers by computed energy, kcal/mol (gas phase, electronic energies; best shapes found; ±0.5 kcal/mol)

CC1(N)OCCS1  0
NC1CSCCO1  2
CC(=N)OCCS  5
CC(=N)SCCO  7
C=C(N)SCCO  16
C=C(N)OCCS  17